[R]C(O)(O)CCO (loss of water): calculated barriers against R (electronic energies, gas phase; products apart; lowest routes found; machine-learned potential)

R = carboxymethyl: O=C(O)CC(O)(O)CCO → O.O=C(O)CC(=O)CCO

R,barrier / kcal/mol,reaction energy / kcal/mol
dihydroxyboryl,44.5 ± 0.6,+11.3 ± 0.6
H,46.3 ± 0.2,+10.4 ± 0.2
hydroxymethyl,43.3 ± 0.3,+7.1 ± 0.3
carbamoyl,48.5 ± 0.6,+11.6 ± 0.6
tert-butyl,48.4 ± 0.4,+7.4 ± 0.4
carboxymethyl,43.5 ± 0.4,+13.2 ± 0.4